Loss of hydrogen chloride: 13 computed examples (electronic energies, gas phase; products apart; closed-shell steps only; machine-learned potential, ±0.6 kcal/mol)

(barrier, reaction energy; kcal/mol)
CC[C@H](C)[C@@](N)(Cl)OC>>CCC(C)C(=N)OC.Cl  11.5  +6.3
OC1=CC1Cl>>Cl.O=C1C=C1  19.4  +4.9
C/C=C(/S)C(C)(Cl)CC>>C=C/C(S)=C(\C)CC.Cl  41.3  +12.2
CCC(C)(Cl)CNC>>C=C(CC)CNC.Cl  52.5  +22.9
CCC(C)(Cl)CNC>>C/C=C(\C)CNC.Cl  53.2  +21.1
C=C(Cl)C(C)(Cl)CC=N>>C=C(Cl)C(=C)CC=N.Cl  56.2  +15.2
C=C(C)CS(=O)(=O)Cl>>C=C(C)C=S(=O)=O.Cl  57.3  +34.1
ClCCC1=C(Cl)CCN1>>C=CC1=C(Cl)CCN1.Cl  58.6  +16.6
O=C1NCC(Cl)CN1>>Cl.O=C1NC=CCN1  60.7  +13.9
CC[C@H](F)[C@@H](Cl)CO>>CC/C(F)=C\CO.Cl  60.8  +19.9
S=C(Cl)C(Cl)CCl>>Cl.S=C(Cl)/C=C/Cl  62.1  +11.6
CC[C@H](F)[C@@H](Cl)CO>>CCC(F)/C=C/O.Cl  64.8  +15.2
C=C(Cl)C(OCC)[SiH2]O>>C=C=C(OCC)[SiH2]O.Cl  67.5  +25.2